Easiest reactions found, calculated (electronic energies, gas phase; products apart; machine-learned potential)

**[NH2+]=C(S)N(O)[BH2-]C(=S)Cl**
  [NH3+]C(=S)N(O)[BH2-]C(=S)Cl   barrier 44.6 ± 0.6 kcal/mol; ΔE = 22.0 ± 0.6 kcal/mol  ([1,3] hydrogen shift)
  [NH2+]=C(S)N[BH-](O)C(=S)Cl   barrier 70.1 ± 0.7 kcal/mol; ΔE = -63.5 ± 0.6 kcal/mol
  O.[NH2+]=C(S)/N=[BH-]\C(=S)Cl   barrier 75.5 ± 2.1 kcal/mol; ΔE = -33.3 ± 0.6 kcal/mol  (loss of water)

---

**CO[C@@H]1N(OC)[C@]1(C)N**
  CONC(OC)C(C)=N   barrier 35.9 ± 0.7 kcal/mol; ΔE = -11.7 ± 0.6 kcal/mol